Lowest calculated barriers found (electronic energies, gas phase; reactants and products apart; closed-shell steps only; from a machine-learned potential)

C/C(O)=C(\O)CC(C)/C=C/O
- C=C(O)[C@@](C)(O)[C@H](O)/C=C/C: Ea = 45.4 ± 0.5 kcal/mol   reaction energy -0.2 ± 0.5 kcal/mol
- C/C(O)=C1/C[C@@H](C)[C@H](CO)O1: Ea = 61.7 ± 0.5 kcal/mol   reaction energy -9.8 ± 0.4 kcal/mol
- C[C@@H](/C=C/O)CC(=O)[C@@H](C)O: Ea = 63.5 ± 0.5 kcal/mol   reaction energy -11.5 ± 0.5 kcal/mol
- CC(=O)[C@@H](O)C[C@H](C)/C=C/O: Ea = 67.5 ± 0.5 kcal/mol   reaction energy -11.2 ± 0.4 kcal/mol
- CC(C)/C=C/O.CC(O)=C=O: Ea = 93.5 ± 0.5 kcal/mol   reaction energy 29.0 ± 0.5 kcal/mol

---

CN/C=C\C=N.CNSN(C)O
- CNCC(C=N)ON(C)SNC: Ea = 61.4 ± 0.8 kcal/mol   reaction energy -1.5 ± 0.8 kcal/mol

---

C=C(C=C(C)C)C1=CCCS1
- C=C(C)/C=C(\C)C1=CCCS1: Ea = 37.5 ± 0.8 kcal/mol   reaction energy -1.1 ± 0.8 kcal/mol
- CC(C)=CC1=C2SCCC2C1: Ea = 45.5 ± 0.8 kcal/mol   reaction energy 12.5 ± 0.8 kcal/mol
- C=C(C)[C@@H]1C(=C)[C@]12CCCS2: Ea = 53.7 ± 0.8 kcal/mol   reaction energy 23.4 ± 0.8 kcal/mol
- C=C(C)/C=C(/C)C1=CCCS1: Ea = 64.8 ± 2.1 kcal/mol   reaction energy 1.0 ± 0.8 kcal/mol
- C=C(C=C(C)C)C(=S)/C=C\C: Ea = 76.1 ± 0.8 kcal/mol   reaction energy 16.1 ± 0.8 kcal/mol

---

C/C=C(\CC)SS
- CCC(=S)C(C)S: Ea = 49.8 ± 2.1 kcal/mol   reaction energy 1.0 ± 0.5 kcal/mol
- CCC1(CC)SS1: Ea = 54.4 ± 0.5 kcal/mol   reaction energy -4.5 ± 0.5 kcal/mol
- C=CC(=S)CC.S: Ea = 60.4 ± 0.5 kcal/mol   reaction energy 20.9 ± 0.5 kcal/mol
- C.C=CC(=C)SS: Ea = 83.7 ± 0.5 kcal/mol   reaction energy 21.3 ± 0.5 kcal/mol

---

C1=NCN=CC1.S=CC1C=N1
- S=C[C@@H]1N[C@H]1[C@@H]1CC=NC=N1: Ea = 29.9 ± 0.8 kcal/mol   reaction energy -35.9 ± 0.8 kcal/mol
- C1=CN(SCC2C=N2)CN=C1: Ea = 31.3 ± 0.8 kcal/mol   reaction energy -13.0 ± 0.8 kcal/mol
- S=C/C=N/CC1=NCN=CC1: Ea = 60.1 ± 0.8 kcal/mol   reaction energy -46.7 ± 0.8 kcal/mol

---

CSc1occ(C)c1O
- C.CC1=COC(=S)C1=O: Ea = 63.5 ± 0.7 kcal/mol   reaction energy 12.6 ± 0.6 kcal/mol
- CSC1OC=C(C)C1=O: Ea = 74.4 ± 0.7 kcal/mol   reaction energy -1.3 ± 0.6 kcal/mol
- CC1=C(O)C2(CS2)OC1: Ea = 78.8 ± 0.6 kcal/mol   reaction energy 10.6 ± 0.6 kcal/mol

---

C=C1[C@@H](C)C(C#N)=NC[C@@H]1C
- C/N=C(C#N)\C(C)=C1\CC1C: Ea = 108.2 ± 0.9 kcal/mol   reaction energy 36.9 ± 0.8 kcal/mol

---

C[C@@H](O)C[C@](C)(O)CCO
- C=C(CCO)CC(C)O.O: Ea = 76.5 ± 0.4 kcal/mol   reaction energy 18.6 ± 0.4 kcal/mol
- CC(=O)CCO.CC(C)O: Ea = 89.1 ± 0.4 kcal/mol   reaction energy 10.7 ± 0.4 kcal/mol
- CC(=O)CC(C)O.CCO: Ea = 93.3 ± 0.4 kcal/mol   reaction energy 10.5 ± 0.4 kcal/mol
- C.CC(O)(CC=O)CCO: Ea = 95.9 ± 0.4 kcal/mol   reaction energy 12.6 ± 0.4 kcal/mol
- CC(C)(O)CCO.CC=O: Ea = 97.5 ± 0.4 kcal/mol   reaction energy 15.1 ± 0.4 kcal/mol
- C/C(O)=C\C(C)O.CCO: Ea = 116.1 ± 0.5 kcal/mol   reaction energy 24.0 ± 0.4 kcal/mol
- C=C(O)CC(C)O.CCO: Ea = 117.8 ± 0.4 kcal/mol   reaction energy 22.6 ± 0.4 kcal/mol